Isomers, calculated energies in kcal/mol (electronic energies, gas phase; best shapes found; machine-learned potential, ±0.6 kcal/mol)

| isomer | energy |
|---|---|
| C=C1C=NOC(C)(C)C1 | 0.0 |
| C=C(C=C(C)C)/C=N/O | 11.4 |
| C=C(C=C(C)C)/C=[NH+]\[O-] | 21.2 |
| C=C(C=C(C)C)[N+](=C)[O-] | 28.6 |
| C=C(C)/C=C(\C)CN=O | 30.6 |
| C=C(C=C(C)C)CN=O | 30.8 |
| C=C(CN=O)[C@H]1C[C@@H]1C | 38.9 |

| isomer | energy |
|---|---|
| CC1=CC[SiH2]N1 | 0.0 |
| CC1=N[SiH2]CC1 | 0.3 |
| CC(=N)/C=C\[SiH3] | 32.9 |
| C=C1[CH-]C[SiH2][NH2+]1 | 62.3 |

| isomer | energy |
|---|---|
| CCN(C#N)C=O | 0.0 |
| CCN=C=NC=O | 10.6 |
| CC/N=C/OC#N | 25.6 |

| isomer | energy |
|---|---|
| ClC1=NCCC1=C(Cl)Cl | 0.0 |
| C=C/N=C(/Cl)C=C(Cl)Cl | 19.6 |
| C/C=N/C(Cl)=C=C(Cl)Cl | 34.2 |
| ClC(Cl)=C=C(Cl)N1CC1 | 54.2 |
| ClC#CC(Cl)(Cl)N1CC1 | 62.2 |
| ClC(Cl)=C[C-](Cl)[N+]1=CC1 | 77.3 |
| ClC1=[C-]C(Cl)(Cl)[N+]12CC2 | 101.6 |

| isomer | energy |
|---|---|
| N[C@]12C[C@H]1SCO2 | 0.0 |
| N=C1CC1SCO | 20.4 |
| NC1(OCS)C=C1 | 38.5 |

| isomer | energy |
|---|---|
| C=C(NC=O)/C(O)=N/C | 0.0 |
| C=C(N)/C(=N/C)OC=O | 9.3 |
| C=N/C(OC=O)=C(\C)N | 12.0 |
| CN=C=C(N)COC=O | 29.9 |
| CNC1(OC=O)CC1=N | 42.7 |